Calculated reactions, lowest barriers found (gas phase, no zero-point energy; from a machine-learned potential, ±2 kcal/mol)

From C[Si@@]1(CF)OC2=C[C@H]1CC2

| product | barrier (kcal/mol) | reaction energy (kcal/mol) |
|---|---|---|
| C=C1C=CC[Si](C)(CF)O1 | 30 | -73 |
| C[Si@@]1(CF)[C@@H]2CCC(=O)[C@@H]21 | 32 | -37 |
| C[Si@@]1(CF)O[C@H]2[C@H]3C[C@@H]1[C@H]32 | 62 | -45 |